Isomers by computed energy, kcal/mol (electronic energies, gas phase; best shapes found; machine-learned potential, ±0.6 kcal/mol)

| isomer | energy |
|---|---|
| CC(=S)C=N | 0 |
| CC(=N)C=S | 1 |
| CC1SC1=N | 5 |
| CC1NC1=S | 19 |
| CC1N=C1S | 23 |

| isomer | energy |
|---|---|
| O=c1ccnc[nH]1 | 0 |
| Oc1ccncn1 | 1 |
| O=c1cc[nH]cn1 | 9 |
| O=C1CC=NC=N1 | 26 |
| C=C/N=C\N=C=O | 30 |
| O=C1C2CN=CN12 | 54 |

| isomer | energy |
|---|---|
| C[C@@]12CN=C[C@@H]1N(Cl)C(=O)C2 | 0 |
| CC12C=CN(C1)O/C(=N/Cl)C2 | 59 |
| C=C1ON2CC(C)=CC2N1Cl | 68 |

| isomer | energy |
|---|---|
| C=CN(CC)C(N)=O | 0 |
| CC/N=C/C=C(\N)O | 14 |
| CCN1C=CC1(N)O | 44 |

| isomer | energy |
|---|---|
| CCC(C)(F)N=C=S | 0 |
| C[C@@H]1C(=S)N[C@]1(C)F | 8 |
| CCC(=S)/N=C(\C)F | 11 |
| C/C=C(S)\N=C(/C)F | 19 |
| C[C@@H]1C(S)=N[C@]1(C)F | 21 |

| isomer | energy |
|---|---|
| O=C1C[C@@H]2OC=N[C@H]12 | 0 |
| O=C1CC=C1/N=C\O | 2 |
| O=C/N=C1\CCC1=O | 7 |
| O=C/N=C1\CC=C1O | 14 |
| O=C1[C@@H]2C[C@]12/N=C\O | 26 |

| isomer | energy |
|---|---|
| CC#CC(=O)N(C)N | 0 |
| CC#C/C(=N\C)ON | 30 |
| CC1=C=C(ON)NC1 | 44 |
| C=NC(=C=CC)ON | 46 |

| isomer | energy |
|---|---|
| N[C@@]12NCCC[C@@H]1CS2 | 0 |
| C=CCC(CS)C(=N)N | 6 |
| C=CCC1CSC1(N)N | 15 |

| isomer | energy |
|---|---|
| CN/C(S)=C\NC=N | 0 |
| CN1NCNCC1=S | 6 |
| CN1NCNC=C1S | 21 |
| C=NN(C)C(S)C=N | 29 |
| C[NH+]1NCNC=C1[S-] | 37 |
| CN1[NH2+]C[N-]C=C1S | 60 |

| isomer | energy |
|---|---|
| N=NC(=O)C1COC=N1 | 0 |
| C1=NC(C2=NNO2)CO1 | 38 |
| C/C(=N\C=O)C1=NNO1 | 38 |
| [O-]N[N+]#CC1COC=N1 | 81 |